Calculated reactions, lowest barriers found (electronic energies, gas phase; products apart; closed-shell steps only; from a machine-learned potential)

product, reaction energy, barrier (kcal/mol)

[SiH3]c1ccco1
[SiH2-]C1C=CC=[O+]1	42.1 ± 0.4	70.7 ± 0.4
[SiH2]=C1C=CCO1	35.5 ± 0.4	74.4 ± 0.4
C1=CO[SiH2]C=C1	-25.9 ± 0.4	81.2 ± 0.4
O=CC=C=C[SiH3]	26.6 ± 0.5	85.5 ± 0.4
O=CCC=C=[SiH2]	48.1 ± 0.4	103.9 ± 2.0

C=C1C[C@H](O)[C@H]1N
C=C(C)C(N)C=O	-13.1 ± 0.5	46.8 ± 0.5
C=C1C=CC1N.O	17.3 ± 0.5	73.0 ± 0.5
C=C1C=C(O)C1.N	13.4 ± 0.5	73.8 ± 0.5
C=C(CN)CC=O	-11.4 ± 0.5	77.2 ± 0.5